Calculated reaction energies (gas phase, electronic energies; reactants and products apart; closed-shell steps only)

CNC[C@@H](F)[C@H](C)N
- CNC[C-](F)C(C)[NH3+]: ΔE = 275 ± 2 kJ/mol
- C=CC(F)CNC.N: ΔE = 75 ± 2 kJ/mol
- CNC[C@H]1C[C@@H]1N.F: ΔE = 95 ± 2 kJ/mol
- CC=N.CNCCF: ΔE = 96 ± 2 kJ/mol
- C=NC.CC(N)CF: ΔE = 89 ± 2 kJ/mol
C[C@@H]1O[C@H]1N=N.FC1SC1=C=S
- C[C@@H]1O/C1=N\NC(=S)[C@H]1S[C@H]1F: ΔE = -197 ± 4 kJ/mol
F[C@@H]1C[C@@H]1S
- CC(F)C=S: ΔE = -55 ± 1 kJ/mol
- C/C(S)=C/F: ΔE = -52 ± 1 kJ/mol
C/C=C(/C)B(C)N
- CCC1(C)NB1C: ΔE = 137 ± 2 kJ/mol
- C/C=C/C.CB=N: ΔE = 131 ± 2 kJ/mol
- C.C/C=C(/C)B=N: ΔE = 137 ± 2 kJ/mol
- C/C=C/CB(C)N: ΔE = 4 ± 2 kJ/mol
O=NC(=O)OC1CO1
- O=CCOC(=O)N=O: ΔE = -76 ± 2 kJ/mol
- CC(=O)OC(=O)N=O: ΔE = -142 ± 9 kJ/mol
C=C(O)NCl.[SiH3][C@@H]1C[C@@H]1Cl
- C=C(O)N[SiH2][C@@H]1C[C@@H]1Cl.Cl: ΔE = -243 ± 3 kJ/mol
CSC/C=C1/[C@@H](C)[C@H]1C
- C=C[C@@H]1[C@H](C)[C@@H]1C.C=S: ΔE = 81 ± 3 kJ/mol
CC1=CSCC1.N=C1CSC1
- CC1=CCSC1C1(N)CSC1: ΔE = -85 ± 3 kJ/mol
- CC1=CCSC1NC1CSC1: ΔE = -64 ± 3 kJ/mol
- C[C@@H]1CCS[C@H]1N=C1CSC1: ΔE = -76 ± 3 kJ/mol
- CC1(N=C2CSC2)CCSC1: ΔE = -71 ± 3 kJ/mol